Easiest reactions found, calculated (gas phase, no zero-point energy; reactants and products apart; closed-shell steps only; machine-learned potential)

reaction, barrier, reaction energy (kcal/mol)
FCCC#CC1CO1 >> O=CCC#CCCF  51 ± 2  -23 ± 1
FCCC#CC1CO1 >> C=CC#CC1CO1.F  62 ± 1  +11 ± 1
FCCC#CC1CO1 >> OCC=C=C=CCF  64 ± 1  -3 ± 1
FCCC#CC1CO1 >> CC(=O)C#CCCF  64 ± 2  -29 ± 1
C/C(S)=N/C(F)(F)C=S >> CC(=S)/N=C(/F)C=S.F  25 ± 1  +12 ± 1
C/C(S)=N/C(F)(F)C=S >> CC1=NC(F)(F)[CH-][SH+]S1  27 ± 1  +22 ± 1
C/C(S)=N/C(F)(F)C=S >> CC1=NC(F)(F)C(S)S1  32 ± 1  -25 ± 1
C/C(S)=N/C(F)(F)C=S >> C/C(S)=N/C(F)=C=S.F  61 ± 1  +27 ± 1
C/C(S)=N/C(F)(F)C=S >> C=C(S)NC(F)(F)C=S  67 ± 1  +8 ± 1
C=C(N)O/C(=C\C)CO >> C/C=C1/COC(C)(N)O1  41 ± 1  -21 ± 1
C=C(N)O/C(=C\C)CO >> C=C=N.CCC(=O)CO  50 ± 1  +9 ± 1
C=C(N)O/C(=C\C)CO >> C#CN.CCC(=O)CO  57 ± 1  +23 ± 1
C=C(N)O/C(=C\C)CO >> C/C=C(/CO)OC(C)=N  58 ± 1  -14 ± 1
C=C(N)O/C(=C\C)CO >> C=C(N)O.CC=C=CO  82 ± 1  +27 ± 1
CC(=O)/[O+]=C\C=C/C(F)F >> CC(=[OH+])OC=C=CC(F)F  31 ± 1  +8 ± 1
CO[C@@H](C)[C@@H](CN)CO >> C=C(CO)C(C)OC.N  66 ± 1  +15 ± 1
CO[C@@H](C)[C@@H](CN)CO >> C=C(CN)C(C)OC.O  75 ± 1  +12 ± 1
CO[C@@H](C)[C@@H](CN)CO >> C=O.COC(C)CCN  95 ± 1  +21 ± 1
CO[C@@H](C)[C@@H](CN)CO >> C.CC(C=O)(CN)CO  98 ± 1  -2 ± 1
CO[C@@H](C)[C@@H](CN)CO >> C=N.COC(C)CCO  109 ± 1  +23 ± 1
CO[C@@H](C)[C@@H](CN)CO >> C=COC.NCCCO  119 ± 1  +21 ± 1
CS/N=C1\SNN1Cl.F[C@@H]1NS[C@H]1F >> CSN[C@]1(N2S[C@@H](F)[C@@H]2F)SNN1Cl  37 ± 1  -12 ± 1
C=C1CN(N)C=C1C >> CC(/C=N/N)=C1CC1  62 ± 1  +21 ± 1
C=C1CN(N)C=C1C >> C=C1CN([NH3+])[C-]=C1C  71 ± 1  +70 ± 1
C=C1CN(N)C=C1C >> C=C1C[N+](=N)[CH-]C1C  73 ± 1  +16 ± 1
CC#C[SiH3] >> CC=C=[SiH2]  67 ± 1  +25 ± 1
CC#C[SiH3] >> CC1=C[SiH2]1  77 ± 2  +10 ± 1
CC#C[SiH3] >> C=C=C=[SiH2].[H][H]  78 ± 1  +63 ± 1
C=CCCC#Cc1cccs1 >> C=C=C(CC=C)c1cccs1  35 ± 1  +1 ± 1
C=CCCC#Cc1cccs1 >> CC1CC=C=C1c1cccs1  76 ± 2  +24 ± 2
C=CCCC#Cc1cccs1 >> C=CCC=C=C=C1CC=CS1  78 ± 1  +28 ± 1
C=CCCC#Cc1cccs1 >> C=CC1C/C1=C\c1cccs1  78 ± 2  +3 ± 1
C=CCCC#Cc1cccs1 >> C=CCC=C=C=C=C/C=C\S  94 ± 1  +53 ± 1
C[C@@]12[C]O[C@@H](F)[C@]1(C)S2 >> CC(=C=O)S/C(C)=C/F  22 ± 1  -28 ± 1
C[C@@]12[C]O[C@@H](F)[C@]1(C)S2 >> C=C1[C@H](F)O[C][C@@]1(C)S  67 ± 1  +9 ± 1
C[C@@]12[C]O[C@@H](F)[C@]1(C)S2 >> CC1=C(F)O[C]C1(C)S  71 ± 1  +9 ± 1
C[C@@]12[C]O[C@@H](F)[C@]1(C)S2 >> C[C@H]1[C@H](F)O[C][C@]12CS2  97 ± 2  +3 ± 1
C/C=C(\O)C(=O)CCC >> CCC[C@@]1(O)C(=O)[C@@H]1C  41 ± 1  +37 ± 1
C/C=C(\O)C(=O)CCC >> CCCC(=O)C(=O)CC  75 ± 1  -1 ± 1
C/C=C(\O)C(=O)CCC >> CC=C=O.CCCC=O  111 ± 1  +30 ± 1
C=C(/C=C/C(C)CCS)CC >> C=C(CC)[C@@H]1C[C@H](C)CCS1  50 ± 2  -17 ± 1